Easiest reactions found, calculated (electronic energies, gas phase; products apart; closed-shell steps only)

product, barrier, reaction energy (kcal/mol)

**CCCC(C)(CC)/N=N/C**
C=NNC(C)(CC)CCC	67.9 ± 0.7	1.4 ± 0.7  ([1,3] hydrogen shift)
C=C.CCC(C)(C)/N=N/C	96.3 ± 2.1	24.4 ± 0.7  (loss of ethylene)